Computed reactant, transition state and product (gas phase, no zero-point energy; ±0.5 kcal/mol)

CCC([O-])(F)OC → C[CH-]C(O)(F)OC ([1,3] hydrogen shift)

15
reactant, positions in Å
C -0.491 -0.028 1.050
C -0.198 0.944 -0.107
O 0.414 1.999 0.176
F -1.546 1.180 -0.692
C -1.312 -1.256 0.690
H -0.989 0.562 1.822
H 0.482 -0.324 1.453
H -0.821 -1.818 -0.104
H -2.294 -0.960 0.326
H -1.444 -1.915 1.552
C 1.766 0.223 -1.239
O 0.370 0.141 -1.215
H 2.226 -0.276 -0.373
H 2.107 1.259 -1.244
H 2.104 -0.286 -2.145

15
transition state, 56 kcal/mol above the reactant
C -0.467 -0.204 0.881
C -0.261 0.672 -0.340
O 0.125 1.845 0.222
F -1.464 0.819 -1.053
C -1.603 -1.210 0.824
H -0.227 1.255 1.199
H 0.479 -0.717 1.094
H -1.515 -1.932 -0.003
H -2.568 -0.714 0.707
H -1.647 -1.788 1.752
C 1.957 0.291 -1.045
O 0.600 0.244 -1.394
H 2.176 -0.333 -0.172
H 2.277 1.311 -0.825
H 2.512 -0.095 -1.900

15
product, 44 kcal/mol relative to the reactant
C -0.514 -0.002 1.017
C -0.412 0.874 -0.154
O 0.184 2.095 0.177
F -1.671 1.143 -0.701
C -1.146 -1.347 0.712
H -0.029 2.141 1.119
H 0.482 -0.117 1.455
H -0.627 -1.947 -0.064
H -2.175 -1.229 0.361
H -1.189 -1.966 1.612
C 1.544 -0.059 -1.096
O 0.254 0.424 -1.348
H 1.530 -0.920 -0.422
H 2.184 0.713 -0.658
H 1.960 -0.358 -2.059

Changing bonds at start, saddle and product (Å; atoms numbered as listed): C1-H6 1.09, 1.51, 2.20; O3-H6 2.60, 1.19, 0.97


C=NC/C(N)=C/N → N=C1CNCC1N

16
reactant, positions in Å
C 0.567 2.403 1.374
N 0.534 1.855 0.233
C 1.059 0.495 0.140
C 0.030 -0.411 -0.459
N -0.456 -0.131 -1.781
C -0.500 -1.437 0.219
N -1.549 -2.219 -0.245
H 0.178 3.409 1.490
H 0.972 1.906 2.261
H 1.382 0.115 1.118
H 1.934 0.544 -0.515
H -0.783 0.827 -1.818
H 0.302 -0.191 -2.451
H -0.154 -1.659 1.220
H -1.721 -2.072 -1.229
H -1.496 -3.191 0.005

16
transition state, 58 kcal/mol above the reactant
C 0.068 2.102 0.988
N 0.609 1.651 -0.110
C 1.312 0.344 -0.019
C 0.238 -0.580 -0.500
N -0.359 -0.137 -1.659
C -0.364 -1.470 0.330
N -1.609 -2.022 0.027
H -0.613 2.938 0.940
H 0.297 1.627 1.933
H 1.645 0.183 1.005
H 2.171 0.383 -0.691
H 0.017 1.566 -0.997
H 0.363 0.229 -2.283
H 0.077 -1.733 1.282
H -1.854 -1.838 -0.937
H -1.697 -3.000 0.255

16
product, -14 kcal/mol relative to the reactant
C -0.085 0.547 1.303
N 0.660 1.468 0.434
C 1.375 0.582 -0.486
C 0.507 -0.656 -0.645
N 0.580 -1.609 -1.480
C -0.593 -0.577 0.396
N -1.800 -0.138 -0.303
H -0.889 1.071 1.815
H 0.599 0.144 2.052
H 2.330 0.292 -0.042
H 1.580 1.068 -1.439
H -0.026 1.981 -0.106
H 1.357 -1.465 -2.126
H -0.700 -1.533 0.914
H -2.004 -0.785 -1.053
H -2.592 -0.147 0.328

Bond lengths, start to saddle to product (Å; atoms in order): N5-H12 1.01, 1.86, 3.89; C1-C6 4.15, 3.66, 1.53; N2-H12 2.65, 1.07, 1.01


C/C=C/NCC → C=C.CCC=N (loss of ethylene)

17
reactant, positions in Å
C 1.344 1.518 -2.131
C 0.891 1.319 -0.720
C 0.749 0.115 -0.155
N 0.446 -0.141 1.182
C -0.466 -1.249 1.438
C -1.895 -1.008 0.971
H 1.499 0.561 -2.627
H 0.609 2.080 -2.710
H 2.282 2.075 -2.180
H 0.690 2.204 -0.125
H 0.933 -0.782 -0.738
H 0.174 0.697 1.676
H -0.053 -2.129 0.942
H -0.449 -1.454 2.509
H -2.321 -0.141 1.477
H -1.923 -0.819 -0.102
H -2.526 -1.870 1.187

17
transition state, 58 kcal/mol above the reactant
C 0.531 1.103 -2.037
C 0.504 0.880 -0.549
C 1.276 -0.117 0.062
N 1.253 -0.369 1.360
C -0.697 -1.161 1.574
C -1.533 -0.504 0.658
H 0.756 0.176 -2.562
H -0.431 1.467 -2.397
H 1.285 1.839 -2.316
H 0.301 1.759 0.058
H 1.658 -0.918 -0.570
H 0.943 0.470 1.849
H -0.360 -2.167 1.382
H -0.680 -0.861 2.609
H -2.187 0.270 1.039
H -0.675 0.205 -0.118
H -1.960 -1.095 -0.144

17
product, 17 kcal/mol relative to the reactant
C 1.002 1.332 -2.039
C 0.454 0.859 -0.694
C 1.390 -0.097 -0.018
N 1.943 0.036 1.119
C -1.336 -1.434 1.761
C -2.425 -1.058 1.096
H 1.200 0.488 -2.700
H 0.291 1.988 -2.534
H 1.935 1.879 -1.908
H 0.272 1.707 -0.032
H 1.628 -1.004 -0.575
H 1.650 0.918 1.544
H -0.730 -2.267 1.433
H -1.013 -0.922 2.656
H -3.028 -0.225 1.427
H -0.502 0.352 -0.843
H -2.747 -1.575 0.202

Changing bonds at start, saddle and product (Å; atoms numbered as listed): N4-C5 1.46, 2.12, 3.65; C6-H16 1.09, 1.36, 3.07; C2-H16 3.59, 1.42, 1.09